Calculated barriers (gas phase, no zero-point energy; relative to separate molecules; from a machine-learned potential)

C=C(C)C1=C(F)[S:2][NH:1]1>>C=C(C)C(C(F)=[S:2])=[NH:1]
broken N1–S2
Ea = 24 ± 2 kcal/mol

CC(=[CH2:1])[C:2]1=[C:4](F)[S:3]N1>>C[C-]1[CH2:1][C:4]2(F)[C:2]13N[S+:3]32
formed C1–C4, C2–S3
Ea = 55 ± 1 kcal/mol


C[SiH2][C:4](=O)[Br:5].N#C[C:1]12[CH-][S+:2]1[NH:3]2>>C[SiH2][C:4](=O)[NH+:3]1[C:1](C#N)=C[S:2]1.[Br-:5]
broken C1–S2, C4–Br5; formed N3–C4
Ea = 11 ± 1 kcal/mol

C[SiH2][C:4](Br)=[O:5].N#C[C:1]12[CH-][S+:2]1[NH:3]2>>C[SiH2][C:4](Br)([N:3]1[C:1](C#N)=C[S:2]1)[OH:5]
broken C1–S2, N3–H6; formed N3–C4, H6–O5
Ea = 37 ± 1 kcal/mol

C[SiH2:4]C(Br)=[O:5].N#C[C:1]12N[S+:3]1[CH-:2]2>>C/[SiH:4]=C(/Br)[O:5][C:1]1(C#N)N[S:3][CH2:2]1
broken C1–S3, Si4–H6; formed C1–O5, C2–H6
Ea = 46 ± 1 kcal/mol

C[SiH2:3]C(Br)=[O:4].[CH-]1[S+]2NC12[C:2]#[N:1]>>C/[SiH:3]=C(/Br)[O:4][C:2](C12[CH-][S+]1N2)=[NH:1]
broken Si3–H5; formed N1–H5, C2–O4
Ea = 48 ± 1 kcal/mol


C=C[CH+:1][CH2:2]O>>C=C[CH2:1][CH:2]=[OH+]
broken C2–H3; formed C1–H3
Ea = 6 ± 1 kcal/mol

O[CH2:2][CH+]C=[CH2:1]>>[OH+]=[CH:2]/C=C\[CH3:1]
broken C2–H3; formed C1–H3
Ea = 25 ± 1 kcal/mol


C=CC(=[O:1])[CH:2]1C=[C:3]1[SH:4]>>C=C/C([OH:1])=[CH:2]/C=[C:3]=[S:4]
broken C2–C3, S4–H5; formed O1–H5
Ea = 19 ± 1 kcal/mol

C=CC(=[O:1])[CH:2]1C=[C:3]1[SH:4]>>C=C/C([OH:1])=[CH:2]\C=[C:3]=[S:4]
broken C2–C3, S4–H5; formed O1–H5
Ea = 22 ± 1 kcal/mol

O=C(C1C([SH:4])=[CH:3]1)[CH:2]=[CH2:1]>>O=C1[C@@H]2C(=[S:4])[C@@H:3]2[C@@H:2]1[CH3:1]
broken S4–H5; formed C1–H5, C2–C3
Ea = 36 ± 1 kcal/mol

C=CC(=O)[CH:1]1C=[C:2]1[SH:3]>>C=CC(=O)/[CH:1]=C/[CH:2]=[S:3]
broken C1–C2, S3–H4; formed C2–H4
Ea = 49 ± 1 kcal/mol

O=C(C1C=C1[SH:3])[CH:2]=[CH2:1]>>O=C1C2C=C2[S:3][CH2:1][CH2:2]1
broken S3–H4; formed C1–S3, C2–H4
Ea = 62 ± 1 kcal/mol